Isomers, calculated energies in kcal/mol (electronic energies, gas phase; best shapes found; machine-learned potential)

CC(=O)NC(=S)CCO < CC(=O)/N=C(/S)CCO < C/C(O)=N\C(=S)CCO < CC(=O)NC1(S)CCO1 < C=C(O)NC(=S)CCO < C/C(O)=[NH+]/C([S-])=C/CO
0.0, 13.4 ± 0.6, 13.7 ± 0.6, 18.5 ± 0.6, 19.6 ± 0.6, 32.7 ± 0.6

CC(=S)c1ccncc1 < C=C([S-])C1=CC=[N+]=CC1 < C/C(S)=C1/C=C=NC=C1 < CC(=S)C1=C=CN=CC1
0.0, 63.5 ± 2.1, 64.5 ± 2.1, 69.4 ± 0.6

C=CCCC(=S)C(C)=O < C=C1OCCCCC1=S < C=CCCC(=S)C(=C)O < CC1=C2CCC(CS2)O1
0.0, 0.7 ± 0.6, 4.5 ± 0.6, 26.0 ± 0.7

CS(=O)(=O)C(=S)COC(F)(F)F < CS(=O)(=O)/C(S)=C\OC(F)(F)F < C=S(=O)(O)C(=S)COC(F)(F)F
0.0, 1.2 ± 0.8, 44.1 ± 0.8

C/C(C#N)=C1\CNCO1 < C=NCC(=O)C(C)C#N < C=NC/C(O)=C(\C)C#N < C=NCC(=O)C(C)=C=N
0.0, 3.3 ± 0.6, 8.1 ± 0.6, 23.5 ± 0.6

CC1CN=PO1 < CC1C=NPO1 < CC1[CH-][NH+]=PO1 < CC(=O)CN=P < CC(C=O)N=P
0.0, 8.9 ± 0.4, 31.6 ± 0.4, 33.4 ± 0.4, 38.6 ± 0.4

N#CC(F)C=N < C=C(F)[C]N=N < FC1=C=NNC1
0.0, 51.1 ± 0.4, 75.4 ± 0.4

CP1SC1(C)C < CC(=S)P(C)C < C=C(S)P(C)C < C/P=C(\C)SC < C=C([S-])[PH+](C)C < C=P(C)=C(C)S
0.0, 12.2 ± 0.4, 17.0 ± 0.4, 19.2 ± 0.5, 28.5 ± 0.4, 50.7 ± 0.4

CSCS(=O)[O-] < COS(=O)C[S-] < CS/C=S(\[O-])O < CS/C=S(/[O-])O
0.0, 18.9 ± 0.4, 30.2 ± 0.4, 30.8 ± 0.4

COC(=O)C(=S)Cc1ccccc1 < CO/C(O)=C1\Cc2ccccc2S1 < C=[O+]/C(O)=C(\[S-])Cc1ccccc1
0.0, 5.1 ± 0.9, 57.9 ± 2.2